Calculated relative energies of isomers, kcal/mol (gas phase, electronic energies; best shapes found; from a machine-learned potential, ±0.6 kcal/mol)

C=C=C(CC)C(=O)CC=O  0.0
C#CC(CC)C(=O)CC=O  6.4
C=C(O)C(=C=CC=O)CC  6.8
C#C[C@]1(CC)C(=O)C[C@@H]1O  15.1
CCC1=C=CC(O)CC1=O  16.1
CCC1=C2CC(CC2=O)O1  22.8
CC[C@H]1C(=O)C[C@H]2C=C1O2  33.4

CC(=O)CC(CCl)CBr  0.0
CC(=O)CC(Br)CCCl  0.6
C/C(O)=C\C(Br)CCCl  11.1
C=C(O)CC(Br)CCCl  12.3

O=C(Br)C=C=C=S  0.0
O=CC(Br)=C=C=S  7.5
O=C=C(Br)C#CS  14.9
[OH+]=C=C(Br)C#C[S-]  56.8

CC(=O)OCCCC(C)Br  0.0
CC(=O)CC(Br)CCCO  14.3
C/C(O)=C\C(Br)CCCO  23.9
C=C(O)CC(Br)CCCO  25.3

CCC(C)(C=S)OC  0.0
COC(C)CCC=S  0.7
CO[C@]1(C)CC[C@H]1S  1.0
C=[O+][C-](C)CCCS  45.1

CC(=O)CC(CBr)C(C)=O  0.0
CC(=O)CC(Br)CC(C)=O  0.0
CC1=C[C@H](Br)C[C@](C)(O)O1  0.9
CC(=O)CC(Br)/C=C(/C)O  7.0
C=C(O)CC(Br)CC(C)=O  12.4